Computed reactions, easiest found (gas phase, no zero-point energy; reactants and products apart; closed-shell steps only; ±0.6 kcal/mol)

From C[C@@H]1N[C@@H]2OC=C(O)[C@]2(C)N1
* C/C=N/[C@@]1(C)C(O)=CO[C@H]1N, activation energy 60.0 kcal/mol; ΔE = 7.3 kcal/mol
* C[C@H]1N[C@]2(C)[C@H]3OC[C@]2(O)N13, activation energy 75.5 kcal/mol; ΔE = 18.2 kcal/mol
* C[C@@H]1/N=C\O/C=C(/O)[C@H](C)N1, activation energy 103.8 kcal/mol; ΔE = 18.3 kcal/mol
* C.C[C@H]1N=C2C(O)=CO[C@H]2N1, activation energy 105.1 kcal/mol; ΔE = 20.2 kcal/mol  (loss of methane)


From CSC(=S)S.PN1C=CCC1
* CSC(=S)SC1CCCN1P, activation energy 8.8 kcal/mol; ΔE = -22.1 kcal/mol  (addition)
* CSC(=S)SC1CCN(P)C1, activation energy 23.0 kcal/mol; ΔE = -18.9 kcal/mol  (addition)


From CC(=C=O)CC(C)SS
* C[C@@H]1C[C@@H](SS)CC1=O, activation energy 62.5 kcal/mol; ΔE = -22.3 kcal/mol
* C=C(C)C=O.C=CSS, activation energy 66.0 kcal/mol; ΔE = 21.5 kcal/mol


From C=NC/C=C/N.NCC1=NC1=O
* C=NC[C@@H](C=N)[C@]1(O)N=C1CN, activation energy 33.8 kcal/mol; ΔE = -20.2 kcal/mol  (addition)
* N/C=C/CNCNCC1=NC1=O, activation energy 46.9 kcal/mol; ΔE = -15.7 kcal/mol  (addition)


From C=C(C)C(O)N=C=N
* C=C(C)C=O.N#CN, activation energy 28.2 kcal/mol; ΔE = 3.1 kcal/mol
* C/C(=C\O)CNC#N, activation energy 28.8 kcal/mol; ΔE = -3.0 kcal/mol  ([3,3] sigmatropic shift)
* CC1(C)C(O)N1C#N, activation energy 38.9 kcal/mol; ΔE = 4.1 kcal/mol
* C=C(C)C=O.N=C=N, activation energy 44.8 kcal/mol; ΔE = 6.6 kcal/mol
* C=C1CC(=N)NC1O, activation energy 81.7 kcal/mol; ΔE = -18.0 kcal/mol


From CCC(=N)O[SiH](N)Cl
* CCC(=O)N[SiH](N)Cl, activation energy 11.2 kcal/mol; ΔE = -2.1 kcal/mol  ([1,3] shift of a group)
* CC[C]N[Si](N)(O)Cl, activation energy 98.5 kcal/mol; ΔE = 14.9 kcal/mol